Computed reactions, easiest found (gas phase, no zero-point energy; products apart; closed-shell steps only)

Reactant: CC[C@@H](C)C[C@]1(C)CO1
Product: CC[C@@H](C)C[C@@H](C)C=O
Barrier: 242 ± 8 kJ/mol
Reaction energy: -74 ± 2 kJ/mol

Reactant: CC[C@@H](C)C[C@]1(C)CO1
Product: C=C(CO)CC(C)CC
Barrier: 250 ± 2 kJ/mol
Reaction energy: -26 ± 2 kJ/mol

Reactant: CC[C@@H](C)C[C@]1(C)CO1
Product: CCC(C)/C=C(/C)CO
Barrier: 255 ± 2 kJ/mol
Reaction energy: -30 ± 2 kJ/mol

Reactant: CC[C@@H](C)C[C@]1(C)CO1
Product: C=C(C)COC(C)CC
Barrier: 386 ± 9 kJ/mol
Reaction energy: -9 ± 2 kJ/mol


Reactant: C[C@@H]1C[C@]1(N)CN=O
Product: C[C@@H]1C[C@]1(N)/C=[NH+]/[O-]
Barrier: 219 ± 2 kJ/mol
Reaction energy: -22 ± 2 kJ/mol

Reactant: C[C@@H]1C[C@]1(N)CN=O
Product: C[C@@H]1C[C@]1(N)/C=N/O
Barrier: 253 ± 2 kJ/mol
Reaction energy: -63 ± 2 kJ/mol

Reactant: C[C@@H]1C[C@]1(N)CN=O
Product: CC(C)C1(N)C=NO1
Barrier: 264 ± 2 kJ/mol
Reaction energy: -78 ± 2 kJ/mol

Reactant: C[C@@H]1C[C@]1(N)CN=O
Product: CC(C)C(=N)CN=O
Barrier: 264 ± 9 kJ/mol
Reaction energy: -48 ± 2 kJ/mol


Reactant: CC(C)(C)C(S)NS
Product: CC(C)(C)C([S-])[NH2+]S
Barrier: 144 ± 2 kJ/mol
Reaction energy: 123 ± 2 kJ/mol

Reactant: CC(C)(C)C(S)NS
Product: CC(C)(C)C(S)[NH2+][S-]
Barrier: 165 ± 2 kJ/mol
Reaction energy: 55 ± 2 kJ/mol

Reactant: CC(C)(C)C(S)NS
Product: CC(C)C.S=CNS
Barrier: 310 ± 2 kJ/mol
Reaction energy: 45 ± 2 kJ/mol

Reactant: CC(C)(C)C(S)NS
Product: CC(NS)C(C)(C)S
Barrier: 323 ± 2 kJ/mol
Reaction energy: 4 ± 2 kJ/mol

Reactant: CC(C)(C)C(S)NS
Product: CC(C)(C)C(=S)NS.[H][H]
Barrier: 347 ± 2 kJ/mol
Reaction energy: 87 ± 2 kJ/mol


Reactant: COC(F)(P)C(C)(C)C
Product: COC(=P)C(C)(C)C.F
Barrier: 178 ± 3 kJ/mol
Reaction energy: 39 ± 3 kJ/mol

Reactant: COC(F)(P)C(C)(C)C
Product: CC(C)(C)C(F)=P.CO
Barrier: 217 ± 3 kJ/mol
Reaction energy: 80 ± 3 kJ/mol

Reactant: COC(F)(P)C(C)(C)C
Product: COC(PF)C(C)(C)C
Barrier: 260 ± 3 kJ/mol
Reaction energy: -62 ± 3 kJ/mol

Reactant: COC(F)(P)C(C)(C)C
Product: CC(C)(C)C(=O)P.CF
Barrier: 320 ± 3 kJ/mol
Reaction energy: 33 ± 3 kJ/mol

Reactant: COC(F)(P)C(C)(C)C
Product: CC(C)C.COC(F)=P
Barrier: 362 ± 3 kJ/mol
Reaction energy: 97 ± 3 kJ/mol

Reactant: COC(F)(P)C(C)(C)C
Product: CC(C)=C(F)P.COC
Barrier: 466 ± 3 kJ/mol
Reaction energy: 134 ± 3 kJ/mol


Reactant: C=C[SiH2]C(/C(N)=C\N)=C(\C)Br
Product: C/C(Br)=C1\[SiH2]CCC(N)C1=N
Barrier: 170 ± 3 kJ/mol
Reaction energy: -88 ± 3 kJ/mol


Reactant: CSC(=C=O)C(N)(F)N(C)C
Product: CSC(=C=O)C(=N)N(C)C.F
Barrier: 68 ± 3 kJ/mol
Reaction energy: 28 ± 3 kJ/mol

Reactant: CSC(=C=O)C(N)(F)N(C)C
Product: CN(C)C(=N)F.CSC#CO
Barrier: 169 ± 3 kJ/mol
Reaction energy: 197 ± 3 kJ/mol

Reactant: CSC(=C=O)C(N)(F)N(C)C
Product: CSC1=C(O)CN(C)C1(N)F
Barrier: 323 ± 3 kJ/mol
Reaction energy: -63 ± 3 kJ/mol

Reactant: CSC(=C=O)C(N)(F)N(C)C
Product: CN(C)C(N)(F)C1=C(O)CS1
Barrier: 381 ± 3 kJ/mol
Reaction energy: 24 ± 3 kJ/mol